CCC1CN1 with 6 partners: lowest computed barriers found (gas phase, electronic energies; reactants and products apart; closed-shell steps only; ±0.6 kcal/mol)

| partner | products | barrier (kcal/mol) | reaction energy (kcal/mol) |
|---|---|---|---|
| nitrone | CCC1CN1CN(C)O | 24 | -18 |
| hydrogen chloride | CCC(N)CCl | 30 | -31 |
| dimethylborane | CCC1(B(C)C)CN1.[H][H] | 31 | -1 |
| cyclopentadiene | CC[C@@H]1CN1[C@@H]1C=CCC1 | 41 | -17 |
| dimethylamine | CCC(N)CN(C)C | 56 | -33 |
| trimethylphosphine | C.CP(C)CCC1CN1 | 110 | -1 |